Calculated reactions, lowest barriers found (electronic energies, gas phase; relative to separate molecules)

{
  "reactant": "N=C1C=CC=C1.[BH2-]1C[N+]12C=C2",
  "reactions_kj_mol": [
    {
      "product": "[BH2-](CN1C=C1)[NH+]=C1C=CC=C1",
      "barrier": 27,
      "reaction_energy": -97,
      "error": 3
    },
    {
      "product": "[BH2-]1CNC2(C=CC=C2)C2C=[N+]12",
      "barrier": 201,
      "reaction_energy": -240,
      "error": 9
    }
  ]
}